Loss of formaldehyde, calculated (gas phase, no zero-point energy; products apart, ions in contact; closed-shell steps only)

barrier, reaction energy in kJ/mol
- C=CN(CO)O[SiH2]C → C/C=N/O[SiH2]C.C=O: 163 ± 2, 36 ± 2
- COC1(C)C=NCCC1=S → C=O.CC1=C(S)CCN=C1: 171 ± 3, 30 ± 3
- CN(CO)SC(C)(O)F → C=O.CNSC(C)(O)F: 172 ± 3, 94 ± 3
- C=CN(CO)O[SiH2]C → C/C=N\O[SiH2]C.C=O: 182 ± 2, 37 ± 2
- OC/N=C1\C=CC1C#CF → C=O.N=C1C=CC1C#CF: 197 ± 3, 68 ± 3
- C=C=C(CO)C(F)(Br)OCN → C=O.CC#CC(F)(Br)OCN: 204 ± 3, 86 ± 3
- COC/C(=C\Cl)CC(N)=O → C=C(CCl)CC(N)=O.C=O: 215 ± 3, 42 ± 3
- CO[C@@]12C=C(C)CC[C@@H]1CC2 → C=O.C[C@H]1C=C2CC[C@H]2CC1: 226 ± 2, 86 ± 2
- C/N=C(/OCO)C(C)=O → C/N=C(/O)C(C)=O.C=O: 236 ± 3, 74 ± 3
- COC(C)C(=O)[O-] → C/C=C(\[O-])O.C=O: 260 ± 1, 126 ± 1
- C=[O+]CCC#N → C=CC#[NH+].C=O: 333 ± 2, -3 ± 2
- O=C1NCC(CO)S1 → C=O.O=C1NCCS1: 404 ± 2, 89 ± 2
- CC[C@@]1(SC[C@@H](Cl)CO)CO1 → C=O.CCC1(SCCCl)CO1: 417 ± 3, 91 ± 3